Loss of water: 10 computed examples (gas phase, no zero-point energy; products apart; closed-shell steps only)

barrier, reaction energy in kcal/mol
C[C@H](/C=C/Cl)[C@@H](C)O → C=CC(C)/C=C/Cl.O: 70.5 ± 0.6, 15.9 ± 0.6
CCC(CC)C(C)(C)O → C=C(C)C(CC)CC.O: 66.9 ± 0.4, 11.8 ± 0.4
CCC(CC)C(C)(C)O → CCC(CC)=C(C)C.O: 69.6 ± 0.4, 11.0 ± 0.4
C[C@@H]1CO[C@H](N)N1O → CC1COC(N)=N1.O: 69.8 ± 2.1, -38.9 ± 0.6
C=C(C)ONC(C)O → C=C(C)O/N=C\C.O: 55.5 ± 0.6, 4.8 ± 0.6
O=N/C(C#CCl)=C/N(O)S → O.O=N/C(C#CCl)=C/N=S: 48.7 ± 0.7, -9.6 ± 2.1
CNC[C@@]1(Cl)N[C@@H]1O → CNCC1(Cl)C=N1.O: 63.6 ± 0.6, 23.5 ± 0.6
C[C@@H]1CO[C@H](N)N1O → CC1=NC(N)OC1.O: 64.3 ± 0.6, -28.1 ± 0.6
OC1CC=C1CCl → ClCC1=CC=C1.O: 82.4 ± 0.5, 48.4 ± 0.5
C/N=C\C(C)(O)CN → C/N=C\C(C)=C\N.O: 72.6 ± 0.6, 5.9 ± 0.6